Calculated reaction energies (gas phase, electronic energies; reactants and products apart; ±0.6 kcal/mol)

From C[C@@]1(Cl)[C@H]2BC[C@@H]1NC2

| product | reaction energy (kcal/mol) |
|---|---|
| C[C@@]1(Cl)[C@H]2[BH2-]C[C@@H]1[NH+]=C2 | 8 |
| C[C@@]1(Cl)[C@H]2[BH-]=C[C@@H]1[NH2+]C2 | 22 |
| C=C1[C@H]2BC[C@@H]1NC2.Cl | 24 |
| C[C@@H](Cl)[C@H]1BCC=NC1 | 5 |

From CC1C(S)=C1[SiH2]O

| product | reaction energy (kcal/mol) |
|---|---|
| C[C@H]1[C@H]2S[C@@]12[SiH2]O | -6 |
| C[C@H]1[C@@H]2S[C@]12[SiH2]O | -6 |
| CCC(=C=S)[SiH2]O | -29 |
| CC1=C([SiH2]O)C1=S.[H][H] | 22 |
| C.O[SiH2]C1=CC1=S | 14 |

From O/C=C(/CO)C1=N[SiH2]1

| product | reaction energy (kcal/mol) |
|---|---|
| O=C/C(CO)=C1\N[SiH2]1 | -1 |
| O/C=C(\[C]N=[SiH2])CO | 19 |
| C=O.OC=C=C1N[SiH2]1 | 51 |
| C=O.O/C=C\C1=N[SiH2]1 | 20 |

From CC/N=C\BN.O=C1[C@H](O)[C@H]1O

| product | reaction energy (kcal/mol) |
|---|---|
| CC/N=C\BN.O=CC(O)C=O | -39 |

From C/C(=N\O)C(Br)C(C)C

| product | reaction energy (kcal/mol) |
|---|---|
| Br.CC(C)=C/C(C)=N/O | 19 |
| C/C(=[NH+]\[O-])C(Br)C(C)C | 12 |
| C.CC(C)C(Br)C#[N+][O-] | 34 |

From OC1OC2=C1CCC2

| product | reaction energy (kcal/mol) |
|---|---|
| O=C1CCC/C1=C\O | -44 |

From C[C@H]1[C@@H](S)[C@@H]1Cl.N=C1CCC1=N

| product | reaction energy (kcal/mol) |
|---|---|
| C[C@H]1[C@@H](S)[C@@]1(Cl)NC1=C(N)CC1 | -18 |

From OC1(CS)CCCN1

| product | reaction energy (kcal/mol) |
|---|---|
| NCCCC(=O)CS | 4 |
| O.SCC1=NCCC1 | 9 |
| CCCNC(=O)CS | -9 |
| OC1(CS)C[CH-]C[NH2+]1 | 65 |
| C=S.OC1CCCN1 | 32 |

From CO[C@H]1NC[C@]1(C)[SiH3]

| product | reaction energy (kcal/mol) |
|---|---|
| CO[C@H]1[NH2+]C[C@]1(C)[SiH2-] | 48 |
| C=C(C)[SiH3].COC=N | 1 |
| C=C(C)C(N[SiH3])OC | -23 |
| C=N.CO/C=C(\C)[SiH3] | 14 |
| CNCC(C)([SiH3])C=O | -19 |

From CCC(S)(CN)C(C)(C)[SiH3]

| product | reaction energy (kcal/mol) |
|---|---|
| CCC(CN)=C(C)C.[SiH3]S | 2 |
| CC(C)[SiH3].CCC(=S)CN | 15 |
| CC.CC(C)([SiH3])C(=S)CN | 16 |
| CC[C@](S)(C(C)C)[C@@H](N)[SiH3] | 3 |

From C#CSC(=O)C=O

| product | reaction energy (kcal/mol) |
|---|---|
| O=C=COC=C=S | 24 |
| C#COC(=S)C=O | 24 |

From C=C(N)C(C)(N)SCC

| product | reaction energy (kcal/mol) |
|---|---|
| C/C(N)=C(/C)N.CC=S | 23 |
| C=C(N)C(=C)N.CCS | 19 |
| C=C.C[C@@]1(N)S[C@]1(C)N | 22 |
| CCSC(C)(N)C(C)=N | -2 |